Computed activation energies (gas phase, no zero-point energy; relative to separate molecules; closed-shell steps only; machine-learned potential)

reaction, barrier (kJ/mol)
CCNC(C)(F)C#CO>>CCNC(C)=C=C=O.F,132 ± 3
CCNC(C)(F)C#CO>>CC/N=C(/C)C#CO.F,142 ± 3
CCNC(C)(F)C#CO>>CC[NH2+]C(C)(F)C#C[O-],157 ± 3
CCNC(C)(F)C#CO>>CCN/C(C)=C(/F)[C]O,182 ± 3
CCNC(C)(F)C#CO>>CC[NH+]1C(O)=[C-]C1(C)F,188 ± 3
CCNC(C)(F)C#CO>>CCNC(C)(F)C=C=O,274 ± 3
O=CC[C@H]1C(=O)[C@@H]1O>>O=CC/C=C(/O)C=O,35 ± 1
O=C[C@@H]1[C@@H]2OO[C@H]12>>O=CC(C=O)C=O,88 ± 9
C=C=c1[nH]nnc1=C.CPC=C=O>>C=C1C(=O)C(PC)Cc2nn[nH]c21,46 ± 4
C=C=c1[nH]nnc1=C.CPC=C=O>>C=C1c2[nH]nnc2CC(=O)C1PC,82 ± 4
C=C=c1[nH]nnc1=C.CPC=C=O>>C=Cc1[nH]nnc1CC(=C=O)PC,103 ± 4
C=C=c1[nH]nnc1=C.CPC=C=O>>C#CC1(C(=O)CPC)NN=NC1=C,188 ± 4
C[C@H]([C@@H](C)N)[C@H](C)O>>C/C=C(\C)C(C)O.N,315 ± 2
C[C@H]([C@@H](C)N)[C@H](C)O>>C.C[C@H](O)[C@H](C)C=N,369 ± 9
C[C@H]([C@@H](C)N)[C@H](C)O>>CC=O.CCC(C)N,385 ± 2
C[C@H]([C@@H](C)N)[C@H](C)O>>C.C[C@@H](N)[C@@H](C)C=O,388 ± 2
CC#CC1=C(N)[C@]2(C)C[C@]12Cl>>CC#CC1=C(Cl)CC(C)=C1N,94 ± 9
CC#CC1=C(N)[C@]2(C)C[C@]12Cl>>CC=C=C1C(=N)[C@]2(C)C[C@]12Cl,174 ± 3
CCC(O)=C=N.N#CC1CN=N1>>CCC(=O)C(=N)N1CC(C#N)N1,44 ± 4
CCC(O)=C=N.N#CC1CN=N1>>CCC(=O)C(=N)N1NCC1C#N,50 ± 4
CCC(O)=C=N.N#CC1CN=N1>>CC/C(O)=C(/N)N=C=C1CN=N1,154 ± 4
CCC(O)=C=N.N#CC1CN=N1>>CCC(O)C(=N)N=C=C1CN=N1,185 ± 4
CN/N=C(\F)C(N)OC>>CN/N=C(\F)C=N.CO,242 ± 3
CN/N=C(\F)C(N)OC>>C=O.CNN/C(F)=C/N,243 ± 3
CN/N=C(\F)C(N)OC>>C/N=N/[C]C(N)OC.F,261 ± 3
CN/N=C(\F)C(N)OC>>C/N=N/C(F)=C/OC.N,279 ± 3